C=C(C)C(=O)OC with 8 partners: lowest computed barriers found (gas phase, no zero-point energy; relative to separate molecules; closed-shell steps only)

nitrone: COC(=O)C1(C)CON(C)C1, barrier 0.48 ± 0.03 eV, ΔE -1.23 ± 0.03 eV
hydrogen cyanide: CO/C(O)=C(\C)CC#N, barrier 1.84 ± 0.03 eV, ΔE -0.04 ± 0.03 eV
methyl vinyl ether: COC1=C(C)CCC(OC)O1, barrier 1.36 ± 0.02 eV, ΔE -0.55 ± 0.02 eV
imidazole: COC1=C(C)C[C@H]2NC=N[C@H]2O1, barrier 1.44 ± 0.04 eV, ΔE +0.42 ± 0.04 eV
vinyl alcohol: COC(=O)C(C)CCC=O, barrier 1.11 ± 0.02 eV, ΔE -1.31 ± 0.02 eV
hydroxylamine: C=C(C)C(O)(NO)OC, barrier 1.80 ± 0.03 eV, ΔE +0.18 ± 0.03 eV
hydroxyborane: COC(=O)C(C)CBO, barrier 0.70 ± 0.03 eV, ΔE -1.40 ± 0.03 eV
hydrogen bromide: CO/C(O)=C(\C)CBr, barrier 0.53 ± 0.02 eV, ΔE +0.27 ± 0.03 eV